Lowest calculated barriers found (electronic energies, gas phase; products apart; from a machine-learned potential, ±0.02 eV)

# C/C=N/NC(C)F
1. C/C=N\N=C\C.F; Ea = 1.83 eV, ΔE +0.50 eV
2. C/C=N/N=C/C.F; Ea = 1.92 eV, ΔE +0.42 eV
3. C=CN/N=C/C.F; Ea = 2.05 eV, ΔE +0.83 eV
4. CC#N.CC(N)F; Ea = 2.76 eV, ΔE -0.81 eV
5. CC/N=N/C(C)F; Ea = 3.14 eV, ΔE +0.26 eV
6. C=CF.CCN=N; Ea = 3.14 eV, ΔE +1.52 eV